Computed activation energies (gas phase, electronic energies; closed-shell steps only; from a machine-learned potential)

Reactions of C#CC1=C(S)CN(CC)C1
1. C=C=C1CN(CC)CC1=S; barrier 1.23 ± 0.03 eV  ([1,5] hydrogen shift)
2. C#CC(=C)C(S)C/N=C/C; barrier 2.79 ± 0.09 eV
3. C#CC1=CC(S)N(CC)C1; barrier 2.89 ± 0.03 eV


Reactions of CC[C@H]1O[C@@H]([C@@H](C)Br)O1
1. CC(Br)C=O.CCC=O; barrier 1.67 ± 0.03 eV  (retro-[2+2] cycloaddition)


Reactions of CC1(N)CC=C(S)CC1
1. C[C@@]1(N)CC[C@H]2S[C@H]2C1; barrier 2.45 ± 0.09 eV
2. CC1(N)CCC(=S)CC1; barrier 2.45 ± 0.03 eV  ([1,3] hydrogen shift)
3. C=CC(S)CCC(C)=N; barrier 2.60 ± 0.03 eV
4. CC1=CC=C(S)CC1.N; barrier 2.91 ± 0.03 eV  (loss of ammonia)
5. C=C1CC=C(S)CC1.N; barrier 3.22 ± 0.03 eV  (loss of ammonia)
6. C[C@]12CC[C@](S)(CC1)N2; barrier 3.27 ± 0.03 eV
7. CCC(C)(N)CC=C=S; barrier 3.39 ± 0.03 eV
8. C.N=C1CC=C(S)CC1; barrier 3.71 ± 0.09 eV  (loss of methane)
9. CC/C(S)=C\CC(C)=N; barrier 4.40 ± 0.03 eV
10. C/C=C(/S)CCC(C)=N; barrier 4.40 ± 0.03 eV